Computed reactant, transition state and product (gas phase, no zero-point energy; ±0.7 kcal/mol)

CCN(/C=C/N)SCN → C=C.NC/C=N\SCN (loss of ethylene)

22
reactant, positions in Å
C 0.19 -2.16 1.64
C 0.55 -0.69 1.64
N 0.10 0.04 0.45
C 0.79 -0.31 -0.73
C 0.31 -0.33 -1.98
N 1.11 -0.46 -3.13
S -1.58 0.30 0.36
C -1.58 2.09 0.70
N -0.82 2.90 -0.22
H -0.89 -2.29 1.58
H 0.64 -2.67 0.79
H 0.54 -2.64 2.55
H 1.63 -0.56 1.71
H 0.11 -0.19 2.51
H 1.84 -0.52 -0.55
H -0.74 -0.13 -2.17
H 0.70 -1.08 -3.81
H 2.05 -0.77 -2.92
H -1.19 2.23 1.70
H -2.63 2.37 0.69
H -1.18 2.80 -1.16
H 0.13 2.58 -0.23

22
transition state, 56.0 kcal/mol above the reactant
C 0.09 -1.93 1.14
C 0.44 -0.72 1.75
N 0.35 0.77 -0.07
C 0.93 -0.06 -0.92
C 0.31 -1.15 -1.55
N 1.03 -1.96 -2.46
S -1.36 0.89 -0.19
C -1.46 2.45 0.74
N -0.78 3.57 0.16
H -0.93 -2.27 1.26
H 0.15 -1.71 -0.15
H 0.83 -2.73 1.17
H 1.47 -0.48 1.97
H -0.31 -0.08 2.18
H 2.02 -0.05 -0.88
H -0.75 -1.07 -1.76
H 0.57 -2.83 -2.64
H 1.98 -2.13 -2.16
H -1.06 2.26 1.73
H -2.53 2.65 0.83
H -1.14 3.76 -0.77
H 0.20 3.34 0.05

22
product, 13.1 kcal/mol relative to the reactant
C 0.51 -2.87 1.55
C 0.93 -1.63 1.74
N 0.23 1.30 -0.37
C 0.81 0.37 -1.02
C 0.17 -0.85 -1.60
N 1.19 -1.84 -1.95
S -1.44 1.17 -0.09
C -1.58 2.74 0.82
N -1.23 3.93 0.10
H -0.52 -3.09 1.31
H -0.59 -1.22 -0.90
H 1.18 -3.72 1.65
H 1.96 -1.41 1.99
H 0.26 -0.78 1.65
H 1.88 0.48 -1.18
H -0.36 -0.55 -2.51
H 0.79 -2.56 -2.54
H 1.52 -2.29 -1.11
H -0.95 2.65 1.70
H -2.62 2.79 1.15
H -1.81 4.03 -0.73
H -0.27 3.85 -0.22

Changing bonds at start, saddle and product (Å; atoms numbered as listed): C1–H11 1.09, 1.31, 3.16; C2–N3 1.47, 2.35, 3.68; C5–H11 3.64, 1.52, 1.10


CNC(C)=[N+]=C=C(N)[O-] → CC1=NC(C(N)=O)CN1

18
reactant, positions in Å
C -0.45 0.23 2.32
N 0.89 0.00 1.82
C 1.08 0.02 0.44
C 2.42 -0.36 -0.08
N 0.14 0.40 -0.33
C -0.78 0.98 -0.94
C -1.86 0.07 -1.43
N -1.95 -0.02 -2.79
O -2.63 -0.49 -0.67
H -0.73 1.27 2.15
H -1.20 -0.41 1.84
H -0.45 0.05 3.39
H 1.38 -0.77 2.25
H 3.17 0.35 0.27
H 2.42 -0.35 -1.17
H 2.70 -1.35 0.26
H -1.50 0.69 -3.34
H -2.78 -0.45 -3.16

18
transition state, 18.4 kcal/mol above the reactant
C -0.35 0.49 2.04
N 0.84 -0.05 1.59
C 1.17 0.11 0.24
C 2.60 -0.06 -0.15
N 0.21 0.28 -0.61
C -1.04 0.54 -0.35
C -2.06 -0.34 -0.96
N -2.04 -0.41 -2.32
O -2.88 -0.94 -0.28
H -0.32 1.56 2.20
H -1.16 0.63 0.97
H -0.83 -0.07 2.84
H 1.15 -0.92 2.00
H 3.20 0.79 0.16
H 2.67 -0.18 -1.23
H 3.02 -0.95 0.32
H -1.45 0.21 -2.84
H -2.84 -0.81 -2.77

18
product, -56.8 kcal/mol relative to the reactant
C -0.56 0.18 1.51
N 0.90 0.34 1.44
C 1.24 0.22 0.10
C 2.66 0.04 -0.28
N 0.28 0.33 -0.74
C -0.94 0.53 0.06
C -2.12 -0.27 -0.44
N -2.03 -0.65 -1.73
O -3.08 -0.52 0.28
H -1.01 0.84 2.24
H -1.23 1.59 -0.01
H -0.84 -0.85 1.74
H 1.46 -0.15 2.11
H 3.27 0.86 0.10
H 2.75 0.00 -1.36
H 3.06 -0.89 0.14
H -1.15 -0.52 -2.21
H -2.76 -1.22 -2.12

Changing bonds at start, saddle and product (Å; atoms numbered as listed): C1–H11 1.09, 1.35, 2.18; C1–C6 3.36, 2.48, 1.54; C6–H11 3.13, 1.32, 1.09


CP1CC(C)(S)S1 → C=C(C)S.CP=S (retro-[2+2] cycloaddition)

16
reactant, positions in Å
C -2.29 -0.23 1.40
P -1.69 0.34 -0.24
C 0.03 0.91 0.16
C 0.76 -0.03 -0.83
C 2.09 -0.57 -0.33
S 1.11 0.77 -2.43
S -0.55 -1.33 -0.96
H -3.14 -0.89 1.26
H -2.62 0.64 1.96
H -1.51 -0.76 1.95
H 0.28 0.62 1.18
H 0.24 1.96 0.01
H 2.81 0.24 -0.23
H 1.95 -1.05 0.64
H 2.49 -1.31 -1.02
H -0.17 1.04 -2.74

16
transition state, 31.1 kcal/mol above the reactant
C -2.39 -0.16 1.30
P -1.46 -0.08 -0.28
C 0.16 0.81 0.23
C 1.04 0.29 -0.82
C 2.21 -0.56 -0.51
S 0.93 0.94 -2.39
S -0.66 -1.92 -0.55
H -3.25 -0.81 1.14
H -2.75 0.83 1.58
H -1.78 -0.58 2.10
H 0.46 0.45 1.21
H 0.04 1.89 0.21
H 3.00 0.07 -0.07
H 1.92 -1.31 0.23
H 2.60 -1.06 -1.39
H -0.25 1.55 -2.20

16
product, 16.6 kcal/mol relative to the reactant
C -2.28 -0.70 1.00
P -1.71 -0.64 -0.75
C 0.31 1.29 0.39
C 1.15 0.76 -0.50
C 2.07 -0.37 -0.18
S 1.24 1.25 -2.19
S -0.86 -2.34 -1.10
H -3.24 -1.22 1.00
H -2.43 0.31 1.38
H -1.58 -1.25 1.62
H 0.31 0.94 1.41
H -0.36 2.11 0.14
H 3.09 -0.14 -0.47
H 2.04 -0.60 0.88
H 1.76 -1.26 -0.74
H 0.30 2.20 -2.12

Bond lengths, start to saddle to product (Å; atoms in order): P2–C3 1.86, 1.91, 3.02; C4–S7 1.85, 2.80, 3.74